Easiest reactions found, calculated (gas phase, no zero-point energy; relative to separate molecules; machine-learned potential, ±3 kJ/mol)

reactant: CC(=O)OCC=N.c1c[nH]cn1
product: CC(=O)OC[C@H](N)[C@H]1C=NC=N1
reaction energy: -27 kJ/mol
barrier: 134 kJ/mol

reactant: CC(=O)OCC=N.c1c[nH]cn1
product: C=C(OCC=N)OC1CNC=N1
reaction energy: 134 kJ/mol
barrier: 254 kJ/mol

reactant: CC(=O)OCC=N.c1c[nH]cn1
product: CC(=O)OC/C=N/C1CNC=N1
reaction energy: -4 kJ/mol
barrier: 258 kJ/mol

reactant: CC#CC(C)=N.c1c[nH]cn1
product: CC([NH-])=C=C(C)n1cc[nH+]c1
reaction energy: 98 kJ/mol
barrier: 110 kJ/mol

reactant: CC#CC(C)=N.c1c[nH]cn1
product: CC1=C=C(C)[C@H]2N=CN[C@H]2N1
reaction energy: 42 kJ/mol
barrier: 174 kJ/mol

reactant: CC#CC(C)=N.c1c[nH]cn1
product: CC(N)=C=C(C)c1cnc[nH]1
reaction energy: -100 kJ/mol
barrier: 191 kJ/mol

reactant: CC#CC(C)=N.c1c[nH]cn1
product: CC(=N)/C=C(\C)C1C=NC=N1
reaction energy: -73 kJ/mol
barrier: 214 kJ/mol